Ring closure (ring of 6), calculated reaction energy (electronic energies, gas phase; closed-shell steps only; from a machine-learned potential, ±0.03 eV)

(reaction energy; eV)
COC=C=NC(=O)C#N | COC1C#[N+]C([O-])=C=N1 | 1.16
C=C(C)/C(=C(/[SiH3])C=O)C(C)O | CC1=C(C(C)O)C([SiH3])=COC1 | -0.33
O=C(Br)C#CC#CP | PC1=C=C=C=C(Br)O1 | 2.84
C=C/C(P)=C(C)\C(Br)=C\O | CC1=C(Br)C(O)CC=C1P | -0.75
C=C(CC=N)/C(C)=N\C=N/N | CC1=C(CC=N)CN(N)C=N1 | -0.45
C=C=CC[SiH2]N | [C-]1=CC[SiH2][NH2+]C1 | 2.49
C#C/C(Cl)=N\C(F)=S | FC1=NC(Cl)=C=CS1 | 0.11